Retro-[2+1] cycloaddition, calculated (gas phase, no zero-point energy; products apart; machine-learned potential)

(barrier, reaction energy; kcal/mol)
O=C1CC1Cc1ccccc1 | C=CCc1ccccc1.[C-]#[O+] | 36.0 ± 0.5 | -17.4 ± 0.4
O=C1CC1c1ccccc1 | C=Cc1ccccc1.[C-]#[O+] | 37.3 ± 0.4 | -20.1 ± 0.4
O=C1CC1C(F)F | C=CC(F)F.[C-]#[O+] | 37.6 ± 0.5 | -18.3 ± 0.5
CN(C)C1CC1=O | C=CN(C)C.[C-]#[O+] | 33.7 ± 0.5 | -23.6 ± 0.5
C/C(Br)=C/N=C1/CS1 | C=S.[C-]#[N+]/C=C(/C)Br | 38.2 ± 0.6 | 27.9 ± 0.6
O=C1CC1CCl | C=CCCl.[C-]#[O+] | 33.9 ± 0.4 | -17.8 ± 0.4
O=C1CC1C(F)(F)F | C=CC(F)(F)F.[C-]#[O+] | 39.3 ± 0.6 | -18.7 ± 0.6
Nc1ccc(C2CC2=O)cc1 | C=Cc1ccc(N)cc1.[C-]#[O+] | 32.9 ± 2.1 | -20.1 ± 0.8
C=CCC1CC1=O | C=CCC=C.[C-]#[O+] | 40.0 ± 0.3 | -17.7 ± 0.3
O=C1CC1CCO | C=CCCO.[C-]#[O+] | 47.0 ± 2.0 | -18.6 ± 0.3